Calculated reactions, lowest barriers found (electronic energies, gas phase; reactants and products apart; closed-shell steps only; machine-learned potential)

product, barrier, reaction energy (kJ/mol)

Reactions of C#CC(C)C=N.CC(C)C#CN
CC(=C=C/C(N)=C/C(C)C)C=N	128 ± 4	-225 ± 4
Reactions of CC1=C(O)CC(F)=C1
CC1=CC(F)=CC1O	159 ± 2	14 ± 2
CC1C=C(F)CC1=O	270 ± 2	-44 ± 2
CC1=CC(F)CC1=O	329 ± 2	-73 ± 2
Reactions of CC12C=CC=C(CCC1)N2
CC1=CC=CC2(CCC2)N1	187 ± 3	-25 ± 3
CC12CC=CC(=CCC1)N2	200 ± 3	5 ± 3
CC12CC=CC(=N1)CCC2	245 ± 3	100 ± 3
C[C@@]12CCC[C@H]3C=C[C@@H]1N32	300 ± 3	-15 ± 3
C[C@@]12N[C@@H]3C=C[C@@H]1[C@@H]2CC3	348 ± 3	327 ± 3
Reactions of C=C(F)/C(CCC)=C(\C)Br
CCCC1=C(F)CC1(C)Br	160 ± 3	10 ± 3
C=C(Br)/C(CCC)=C(\C)F	163 ± 3	-2 ± 3
C=C.C=C(F)C(=C)C(C)Br	249 ± 3	107 ± 3
C=C=C(CCC)C(=C)Br.F	337 ± 3	111 ± 3
C/C(Br)=C1/CCCC1(C)F	395 ± 3	-85 ± 3
Reactions of CC#COC=C1CC1
C/C=[C-]/[O+]=C\C1=CC1	249 ± 1	183 ± 8
Reactions of CCC(=C=C=C(C)O)C(C)N
CC[C@@H](C#CC(C)=O)[C@H](C)N	200 ± 3	-64 ± 3
CC=N.CCC#C/C=C(/C)O	207 ± 3	20 ± 3
C.CCC(=C=C=C=O)C(C)N	388 ± 3	58 ± 3
Reactions of N/N=C(\C=O)C(=O)C(F)P
N=N/C(=C\O)C(=O)C(F)P	55 ± 3	47 ± 3
F.N/N=C(\C=O)C(=O)C=P	288 ± 3	24 ± 3
NN1PC(F)C(=O)/C1=C/O	304 ± 3	-15 ± 3
N/N=C1\COPC(F)C1=O	316 ± 3	-19 ± 3
Reactions of C=C(CN)OC#CCCO
C=C=COC(=C)CN.C=O	200 ± 3	68 ± 3
C=C=CN.O=C=CCCO	201 ± 3	1 ± 3
C=C=CN.OC#CCCO	322 ± 3	124 ± 3